Calculated reactions, lowest barriers found (gas phase, electronic energies; products apart; ±0.6 kcal/mol)

From FC([SiH3])C(=S)OCCS
- F[C@H]([SiH3])[C@@]1(S)OCCS1: barrier 31.3 kcal/mol, energy change -5.2 kcal/mol
- C=CS.O=C(S)C(F)[SiH3]: barrier 45.1 kcal/mol, energy change 12.6 kcal/mol
- FC=C=S.[SiH3]OCCS: barrier 46.9 kcal/mol, energy change 17.6 kcal/mol
- F[SiH2]CC(=S)OCCS: barrier 51.0 kcal/mol, energy change -59.6 kcal/mol
- F/C([SiH3])=C(/S)OCCS: barrier 56.6 kcal/mol, energy change 13.8 kcal/mol
- C=CS.OC(=S)C(F)[SiH3]: barrier 65.4 kcal/mol, energy change 15.8 kcal/mol
- F.[SiH2]=CC(=S)OCCS: barrier 78.8 kcal/mol, energy change 18.8 kcal/mol
- C=S.COC(=S)C(F)[SiH3]: barrier 87.9 kcal/mol, energy change 28.4 kcal/mol